Calculated reactions, lowest barriers found (gas phase, electronic energies; products apart; ±2 kJ/mol)

Reactions of CCCC(=S)OCF

| product | reaction energy (kJ/mol) | barrier (kJ/mol) | kind |
|---|---|---|---|
| CCCC(=O)SCF | -34 | 220 | [1,3] shift of a group |
| C=C.C=C(S)OCF | 173 | 258 | loss of ethylene |
| CCCC=S.O=CF | 43 | 305 |  |
| CCC=C=S.OCF | 135 | 321 |  |
| CC1COC(=S)C1.F | -14 | 378 | loss of hydrogen fluoride |